Calculated reactions (electronic energies, gas phase; products in contact; ±0.5 kcal/mol)

reactant: FC(F)[CH:2](C[O-:1])[Cl:3]
product: FC(F)[CH:2]1C[O:1]1.[Cl-:3]
bonds: broken C2–Cl3; formed O1–C2
barrier: 10.8 kcal/mol
reaction energy: -15.2 kcal/mol

reactant: F[CH:4](F)[CH:2](C[O-:1])[Cl:3]
product: F[C:4](F)=[CH:2]C[OH:1].[Cl-:3]
bonds: broken C2–Cl3, C4–H5; formed O1–H5
barrier: 20.4 kcal/mol
reaction energy: -16.8 kcal/mol

reactant: F[CH:2](F)C(Cl)C[O-:1]
product: F[C-:2](F)C(Cl)C[OH:1]
bonds: broken C2–H3; formed O1–H3
barrier: 24.6 kcal/mol
reaction energy: 20.3 kcal/mol

reactant: FC(F)[CH:2](Cl)C[O-:1]
product: FC(F)[C-:2](Cl)C[OH:1]
bonds: broken C2–H3; formed O1–H3
barrier: 32.0 kcal/mol
reaction energy: 10.9 kcal/mol

* * *

reactant: CS[CH:2](C[O-:1])[Cl:3]
product: CS[CH:2]1C[O:1]1.[Cl-:3]
bonds: broken C2–Cl3; formed O1–C2
barrier: 6.7 kcal/mol
reaction energy: -17.7 kcal/mol

reactant: ClC(C[O-:1])S[CH3:2]
product: ClC(C[OH:1])S[CH2-:2]
bonds: broken C2–H3; formed O1–H3
barrier: 12.3 kcal/mol
reaction energy: 11.2 kcal/mol

reactant: CS[CH:2](Cl)C[O-:1]
product: CS[C-:2](Cl)C[OH:1]
bonds: broken C2–H3; formed O1–H3
barrier: 30.7 kcal/mol
reaction energy: 7.8 kcal/mol

reactant: C[S:3][CH:2](Cl)C[O-:1]
product: C[S-:3].Cl[CH:2]1C[O:1]1
bonds: broken C2–S3; formed O1–C2
barrier: 33.6 kcal/mol
reaction energy: 13.6 kcal/mol

reactant: C([O-:1])[CH:2]([Cl:3])[S:4][CH3:5]
product: C([O:1][CH3:5])[CH:2]=[S:4].[Cl-:3]
bonds: broken C2–Cl3, S4–C5; formed O1–C5
barrier: 45.2 kcal/mol
reaction energy: -20.9 kcal/mol

reactant: ClC(C[O-:1])[S:2][CH3:3]
product: ClC(C[O:1][CH3:3])[S-:2]
bonds: broken S2–C3; formed O1–C3
barrier: 46.6 kcal/mol
reaction energy: -15.6 kcal/mol